Computed reactions, easiest found (electronic energies, gas phase; closed-shell steps only)

Reactions of C=C1[SiH2]CC(CC)C=C1N
  CCC1=CC(N)=C(C)[SiH2]C1   barrier 63.6 ± 0.7 kcal/mol, reaction energy -7.3 ± 0.7 kcal/mol
  C=C1[SiH2]C[C@@H]2C[C@@]1(N)[C@@H]2C   barrier 72.3 ± 2.1 kcal/mol, reaction energy 9.1 ± 0.7 kcal/mol